Lowest calculated barriers found (gas phase, no zero-point energy; relative to separate molecules; products apart, ions in contact; closed-shell steps only)

From BC#CCC.CCCSCCl
  B=CC(CC)CCCSCCl   reaction energy -3.6 ± 0.8 kcal/mol, barrier 63.2 ± 0.8 kcal/mol
  B=CC(CC)(CCC)SCCl   reaction energy -8.9 ± 0.8 kcal/mol, barrier 72.3 ± 0.8 kcal/mol
  B/C(=C/CCCSCCl)CC   reaction energy -26.7 ± 0.8 kcal/mol, barrier 87.4 ± 2.1 kcal/mol


From C=C=NCC1=C2[CH-][NH+]21
  C=C=NCC#CC=N   reaction energy -88.9 ± 0.6 kcal/mol, barrier 11.6 ± 0.6 kcal/mol
  C#CC(=N)CN=C=C   reaction energy -92.3 ± 0.6 kcal/mol, barrier 14.1 ± 0.6 kcal/mol


From C/C(N)=C/CO.Cl[C@@]12C=C[C@@H]1S2
  CC(=N)[C@@H](CO)[C@@H]1C[C@@]2(Cl)S[C@@H]12   reaction energy -43.1 ± 0.8 kcal/mol, barrier 23.9 ± 0.8 kcal/mol  (addition)


From CSC1=C(C)CCC1S
  CSC1=CCC=C1C.S   reaction energy 19.8 ± 0.6 kcal/mol, barrier 49.5 ± 0.6 kcal/mol  (loss of hydrogen sulfide)
  CSC1=CCCC1(C)S   reaction energy 1.0 ± 0.6 kcal/mol, barrier 54.4 ± 2.1 kcal/mol  ([1,3] shift of a group)
  CSC1=C(C)CC=C1.S   reaction energy 19.4 ± 0.6 kcal/mol, barrier 58.9 ± 2.1 kcal/mol  (loss of hydrogen sulfide)
  C.C=C1CCC(S)C1=S   reaction energy 18.2 ± 0.6 kcal/mol, barrier 69.4 ± 2.1 kcal/mol  (loss of methane)
  CS/C=C(\C)CCC=S   reaction energy 20.7 ± 0.6 kcal/mol, barrier 76.9 ± 0.6 kcal/mol
  CC/C(C)=C(\C=S)SC   reaction energy 17.6 ± 0.6 kcal/mol, barrier 77.9 ± 0.6 kcal/mol


From NC(O)CCNO
  N.O=CCCNO   reaction energy 13.0 ± 0.5 kcal/mol, barrier 42.1 ± 0.5 kcal/mol  (loss of ammonia)
  N=CCCNO.O   reaction energy 15.1 ± 0.5 kcal/mol, barrier 50.7 ± 0.5 kcal/mol  (loss of water)
  N=CCC(N)O.O   reaction energy -24.0 ± 0.5 kcal/mol, barrier 61.5 ± 0.5 kcal/mol  (loss of water)
  N/C=C\CNO.O   reaction energy 14.7 ± 0.5 kcal/mol, barrier 62.0 ± 0.5 kcal/mol  (loss of water)
  N/C=C/CNO.O   reaction energy 17.6 ± 0.5 kcal/mol, barrier 62.9 ± 0.5 kcal/mol  (loss of water)
  CCNO.NC=O   reaction energy 1.4 ± 0.5 kcal/mol, barrier 80.9 ± 0.5 kcal/mol


From C=C=C(NCBr)OCO
  C=CC(=O)NCBr.C=O   reaction energy -20.6 ± 0.6 kcal/mol, barrier 19.5 ± 0.7 kcal/mol  (loss of formaldehyde)
  Br.C=C=C(N=C)OCO   reaction energy 23.0 ± 0.6 kcal/mol, barrier 30.5 ± 0.6 kcal/mol  (loss of hydrogen bromide)
  CC#CNCBr.O=CO   reaction energy -5.4 ± 0.6 kcal/mol, barrier 48.7 ± 0.6 kcal/mol  (loss of formic acid)
  C=C/C(=N/CBr)OCO   reaction energy -17.4 ± 0.6 kcal/mol, barrier 49.7 ± 0.6 kcal/mol  ([1,3] hydrogen shift)
  C=C=C(O)NCBr.C=O   reaction energy 16.8 ± 0.6 kcal/mol, barrier 52.1 ± 0.7 kcal/mol  (loss of formaldehyde)


From CC(C)(F)CN=C=N
  C=C(C)CN=C=N.F   reaction energy 19.0 ± 0.6 kcal/mol, barrier 57.7 ± 0.6 kcal/mol  (loss of hydrogen fluoride)
  CC(C)=CN=C=N.F   reaction energy 13.2 ± 0.6 kcal/mol, barrier 60.6 ± 0.6 kcal/mol  (loss of hydrogen fluoride)
  CC1(C)CN1C(=N)F   reaction energy 11.1 ± 0.6 kcal/mol, barrier 66.0 ± 0.6 kcal/mol
  C=C(C)F.C=NC=N   reaction energy 35.3 ± 0.6 kcal/mol, barrier 73.3 ± 0.6 kcal/mol
  CC(C)(F)CNC#N   reaction energy -3.9 ± 0.6 kcal/mol, barrier 76.3 ± 0.6 kcal/mol
  CC(C)(F)/C=N/C#N.[H][H]   reaction energy 30.6 ± 0.6 kcal/mol, barrier 79.7 ± 0.6 kcal/mol  (loss of hydrogen)
  CC(C)(F)C1N=C1N   reaction energy 18.4 ± 0.6 kcal/mol, barrier 92.6 ± 0.6 kcal/mol


From C=C(C)/C(=N\C)C(C)OC
  C=NC(=C(C)C)C(C)OC   reaction energy 1.4 ± 0.7 kcal/mol, barrier 38.2 ± 0.8 kcal/mol  ([1,5] hydrogen shift)
  COC1(C)C(=C(C)C)N1C   reaction energy 17.1 ± 0.7 kcal/mol, barrier 65.3 ± 0.7 kcal/mol
  C.C=C=C(N=C)C(C)OC   reaction energy 35.6 ± 0.7 kcal/mol, barrier 92.6 ± 0.7 kcal/mol  (loss of methane)


From CN1COC(C)(CN)C(=O)[SiH2]1
  CN1COC(C)(C=O)CN[SiH2]1   reaction energy -21.1 ± 0.8 kcal/mol, barrier 52.9 ± 0.8 kcal/mol
  C/C(CN)=C(/O)[SiH2]N(C)C=O   reaction energy -14.9 ± 0.8 kcal/mol, barrier 60.5 ± 0.8 kcal/mol
  C/C(CN)=C(\O)[SiH2]N(C)C=O   reaction energy -15.3 ± 0.8 kcal/mol, barrier 61.1 ± 0.8 kcal/mol
  CN1CO[SiH2]C(=O)C1(C)CN   reaction energy -12.2 ± 0.8 kcal/mol, barrier 74.8 ± 0.8 kcal/mol


From ClC#CN1CS1.NSCCN1NO1
  NSCC[N+]1=NO1.[S-]CN=C=CCl   reaction energy -2.8 ± 2.2 kcal/mol, barrier 37.3 ± 2.2 kcal/mol


From C[n+]1[c-]ccs1
  CN=C=CC=S   reaction energy -7.8 ± 0.4 kcal/mol, barrier 5.8 ± 0.4 kcal/mol  (ring opening)


From C=C(N)NO.CC(=N)C(P)S
  C[C@@](N)(C/C(N)=N/O)[C@H](P)S   reaction energy -36.5 ± 0.8 kcal/mol, barrier 16.0 ± 0.8 kcal/mol  (addition)
  C=C(N[C@@](C)(N)NO)[C@H](P)S   reaction energy -14.9 ± 0.8 kcal/mol, barrier 33.7 ± 0.8 kcal/mol  (addition)